Computed barriers and reaction energies (gas phase, no zero-point energy; reactants and products apart; closed-shell steps only)

reactant: C[N:1]=C=[C:2]1CCC[C:3]1(C)[NH2:4]
product: C[NH:1]C#[C:2]CCC[C:3](C)=[NH:4]
bonds: broken C2-C3, N4-H5; formed N1-H5
barrier: 192 ± 3 kJ/mol
reaction energy: 95 ± 3 kJ/mol

reactant: CN=C=C1CC[CH2:1][C:2]1(C)[NH2:3]
product: CN=C=C1CC[CH:1]=[C:2]1C.[NH3:3]
bonds: broken C1-H4, C2-N3; formed N3-H4
barrier: 298 ± 3 kJ/mol
reaction energy: 45 ± 3 kJ/mol

reactant: CN=C=C1CCC[C:1]1([CH3:2])[NH2:3]
product: CN=C=C1CCC[C:1]1=[CH2:2].[NH3:3]
bonds: broken C1-N3, C2-H4; formed N3-H4
barrier: 314 ± 3 kJ/mol
reaction energy: 60 ± 3 kJ/mol

reactant: CN=[C:1]=[C:2]1CCCC1(C)[NH2:3]
product: C/N=[C:1]1/[C@H:2]2CCC[C@]2(C)[NH:3]1
bonds: broken N3-H4; formed C1-N3, C2-H4
barrier: 320 ± 3 kJ/mol
reaction energy: 75 ± 3 kJ/mol

* * *

reactant: CNC/C(=[CH:1]/C)[CH2:2][CH2:3][OH:4]
product: CNCC([CH2:1]C)=[CH2:2].[CH2:3]=[O:4]
bonds: broken C2-C3, O4-H5; formed C1-H5
barrier: 214 ± 3 kJ/mol
reaction energy: 102 ± 3 kJ/mol

reactant: C/C=C(/CNC)[CH2:1][CH2:2][OH:3]
product: C/C=C(/CNC)[CH:1]=[CH2:2].[OH2:3]
bonds: broken C1-H4, C2-O3; formed O3-H4
barrier: 320 ± 3 kJ/mol
reaction energy: 58 ± 3 kJ/mol

reactant: CNC/[C:2](CC[OH:3])=[CH:1]/C
product: CNC[C@@H:2]1CC[O:3][C@@H:1]1C
bonds: broken O3-H4; formed C1-O3, C2-H4
barrier: 344 ± 3 kJ/mol
reaction energy: -21 ± 3 kJ/mol

* * *

reactant: CC(O)/C(=[C:3](\C)S[CH:2]=[CH2:1])[CH3:4]
product: C[C@@H](O)C([C@:3]1(C)S[C@@H:2]1[CH3:1])=[CH2:4]
bonds: broken C4-H5; formed C1-H5, C2-C3
barrier: 175 ± 3 kJ/mol
reaction energy: -30 ± 3 kJ/mol

reactant: C/C([S:3][CH:2]=[CH2:1])=[C:4](/C)C(C)O
product: CC(=[S:3])[C@H:4](C)[C@@H](C)O.[CH:1]#[CH:2]
bonds: broken C1-H5, C2-S3; formed C4-H5
barrier: 249 ± 3 kJ/mol
reaction energy: 135 ± 3 kJ/mol

reactant: C=CS/[C:1](C)=[C:2](\C)C(C)[OH:3]
product: C=CS[C@@H:1](C)[C@:2]1(C)[C@@H](C)[O:3]1
bonds: broken O3-H4; formed C1-H4, C2-O3
barrier: 288 ± 3 kJ/mol
reaction energy: 27 ± 3 kJ/mol

reactant: C=CS/C(C)=C(\C)[CH:1]([CH3:2])[OH:3]
product: C=CS/C(C)=C(\C)[CH:1]=[CH2:2].[OH2:3]
bonds: broken C1-O3, C2-H4; formed O3-H4
barrier: 297 ± 3 kJ/mol
reaction energy: 42 ± 3 kJ/mol

* * *

reactant: CO[C:2](N=O)=[CH2:1].SCO[CH2:4]C=[S:3]
product: CO[CH:2](N=O)[CH2:1][S:3]/C=[CH:4]/OCS
bonds: broken C4-H5; formed C1-S3, C2-H5
barrier: 106 ± 4 kJ/mol
reaction energy: -89 ± 4 kJ/mol

reactant: COC(N=[O:2])=[CH2:1].S=CCOC[SH:3]
product: CO/C(=N\[O:2][S:3]COCC=S)[CH3:1]
bonds: broken S3-H4; formed C1-H4, O2-S3
barrier: 185 ± 9 kJ/mol
reaction energy: -101 ± 4 kJ/mol

reactant: COC(=[CH2:1])[N:2]=O.S=CCOC[SH:3]
product: CO/C([CH3:1])=[N+:2](\[O-])[S:3]COCC=S
bonds: broken S3-H4; formed C1-H4, N2-S3
barrier: 204 ± 4 kJ/mol
reaction energy: -78 ± 4 kJ/mol

* * *

reactant: C[C@@]12C[C@@H]1C[C@H:2]([F:3])[CH2:1]2
product: C[C@@]12C[C@@H]1C[CH:2]=[CH:1]2.[FH:3]
bonds: broken C1-H4, C2-F3; formed F3-H4
barrier: 259 ± 2 kJ/mol
reaction energy: 62 ± 2 kJ/mol

reactant: C[C@@]12C[C@@H]1[CH2:3][C@H:1]([F:2])C2
product: C[C@@]12C[C@@H]1[CH:3]=[CH:1]C2.[FH:2]
bonds: broken C1-F2, C3-H4; formed F2-H4
barrier: 260 ± 2 kJ/mol
reaction energy: 62 ± 2 kJ/mol

reactant: C[C@:1]12C[C@@H](F)C[C@H:2]1[CH2:3]2
product: C[C:1]1=[C:2]([CH3:3])CC(F)C1
bonds: broken C1-C3, C2-H4; formed C3-H4
barrier: 281 ± 2 kJ/mol
reaction energy: -41 ± 2 kJ/mol

reactant: C[C@]12C[C@@H](F)[CH2:1][C@H:2]1[CH2:3]2
product: CC1([CH3:3])CC(F)[CH:1]=[CH:2]1
bonds: broken C1-H4, C2-C3; formed C3-H4
barrier: 330 ± 3 kJ/mol
reaction energy: -24 ± 2 kJ/mol

reactant: F[C@@H]1C[C@:2]2([CH3:1])C[C@@H:3]2C1
product: FC1C[C:2](=[CH2:1])C[CH2:3]C1
bonds: broken C1-H4, C2-C3; formed C3-H4
barrier: 337 ± 9 kJ/mol
reaction energy: -40 ± 2 kJ/mol

* * *

reactant: C[C@H]1[O:1][C@@H:2]1[O:3][N:4]=C=[C:5]=O
product: CC([O:1][C:5](=O)C#[N:4])[CH:2]=[O:3]
bonds: broken O1-C2, O3-N4; formed O1-C5
barrier: 64 ± 3 kJ/mol
reaction energy: -394 ± 3 kJ/mol

reactant: C[C@@H]1O[C@H:1]1[O:2][N:3]=C=[C:4]=O
product: CC1O[C:1]1=[O:2].O=[CH:4]C#[N:3]
bonds: broken C1-H5, O2-N3; formed C4-H5
barrier: 72 ± 3 kJ/mol
reaction energy: -230 ± 3 kJ/mol

reactant: O=C=C=NO[C@@H]1[C@@H:2]([CH3:1])[O:3]1
product: O=C=C=NOC([CH:2]=[CH2:1])[OH:3]
bonds: broken C1-H4, C2-O3; formed O3-H4
barrier: 260 ± 3 kJ/mol
reaction energy: -45 ± 3 kJ/mol